Easiest reactions found, calculated (gas phase, electronic energies; reactants and products apart; closed-shell steps only)

**[SiH3]S[SiH2]CC1CS1**

| product | reaction energy (kcal/mol) | barrier (kcal/mol) | kind |
|---|---|---|---|
| [SiH3][S+]1CC1C[SiH2][S-] | 47 ± 1 | 48 ± 1 | [1,5] shift of a group |
| [SiH3]S[SiH2]C/C=C/S | 2 ± 1 | 54 ± 2 |  |
| C1C[SiH2]S[SiH2]SC1 | -39 ± 1 | 56 ± 1 |  |
| [SiH3]S[SiH2]/C=C/CS | 2 ± 1 | 57 ± 1 |  |
| C=C(S)C[SiH2]S[SiH3] | 1 ± 1 | 59 ± 2 |  |

---

**COC(C)(C)C(C)=S**

| product | reaction energy (kcal/mol) | barrier (kcal/mol) | kind |
|---|---|---|---|
| C=O.CC(C)=C(C)S | 13 ± 1 | 43 ± 1 | loss of formaldehyde |
| C=[O+]C(C)(C)C(C)[S-] | 51 ± 2 | 52 ± 2 | [1,4] hydrogen shift |
| C=C(S)C(C)(C)OC | 3 ± 1 | 59 ± 1 | [1,3] hydrogen shift |
| C=C(C)C(C)=S.CO | 15 ± 1 | 66 ± 1 | loss of methanol |

---

**COC1(N)CCCB(C)C1**

| product | reaction energy (kcal/mol) | barrier (kcal/mol) | kind |
|---|---|---|---|
| CB1CCCC(=N)C1.CO | 14 ± 1 | 53 ± 1 | loss of methanol |
| CB1CCC=C(N)C1.CO | 18 ± 1 | 57 ± 1 | loss of methanol |
| COC1=CCCB(C)C1.N | 16 ± 1 | 81 ± 1 | loss of ammonia |
| CCCB(C)/C=C(/N)OC | 12 ± 1 | 94 ± 1 |  |
| CCCB(C)CC(=N)OC | 5 ± 1 | 97 ± 1 |  |

---

**C[C@H]1C=N[C@@H]1Cl**

| product | reaction energy (kcal/mol) | barrier (kcal/mol) | kind |
|---|---|---|---|
| C/C=C/N=C/Cl | -8 ± 1 | 30 ± 1 | ring opening |
| CC1=CN=C1.Cl | 51 ± 1 | 67 ± 1 | loss of hydrogen chloride |
| [C-]#[N+]C(Cl)CC | -4 ± 1 | 73 ± 1 |  |
| C[C@H](Cl)[C@@H]1C=N1 | 13 ± 1 | 76 ± 1 |  |
| C[C@@]12CN1[C@@H]2Cl | 19 ± 1 | 79 ± 2 |  |

---

**C=C=C(N)O.CC1(F)CN1S**

| product | reaction energy (kcal/mol) | barrier (kcal/mol) | kind |
|---|---|---|---|
| C=C(SN1C[C@]1(C)F)[C@H](N)O | -38 ± 1 | 44 ± 1 | addition |

---

**CCC([SiH3])(Cl)C=O**

| product | reaction energy (kcal/mol) | barrier (kcal/mol) | kind |
|---|---|---|---|
| C/C=C(\[SiH3])C=O.Cl | 12 ± 1 | 55 ± 1 | loss of hydrogen chloride |
| C/C=C(/[SiH3])C=O.Cl | 13 ± 1 | 56 ± 1 | loss of hydrogen chloride |
| CCC([SiH2-])(Cl)C=[OH+] | 38 ± 1 | 56 ± 1 | [1,4] hydrogen shift |
| C=C.O/C=C(\[SiH3])Cl | 34 ± 1 | 59 ± 1 | loss of ethylene |
| CCC([SiH3])=C=O.Cl | 9 ± 1 | 68 ± 1 | loss of hydrogen chloride |
| CC([SiH3])(C=O)CCl | 0 ± 1 | 72 ± 1 |  |